Substituent effects on [R]NC(C)=O with hydrogen cyanide (addition), computed (gas phase, no zero-point energy; relative to separate molecules; closed-shell steps only; lowest routes found; from a machine-learned potential, ±3 kJ/mol)

R = carboxymethyl: C#N.CC(=O)NCC(=O)O → C/C(=N/CC(=O)O)OC=N

barrier, kJ/mol
C#N.CC(N)=O → CC(=N)OC=N: 118
C#N.CC(=O)NF → C/C(=N/F)OC=N: 147
C#N.CC(=O)NN → C/C(=N/N)OC=N: 184
C#CNC(C)=O.C#N → C#C/N=C(/C)OC=N: 190
C#N.CC(=O)NC(F)(F)F → C/C(=N/C(F)(F)F)OC=N: 191
C#N.C=C(C)NC(C)=O → C=C(C)/N=C(/C)OC=N: 201
C#N.CC(=O)NCCO → C/C(=N/CCO)OC=N: 210
C#N.CC(=O)NCC(=O)O → C/C(=N/CC(=O)O)OC=N: 220